Substituent effects on [R]CN=C=S with hydrogen bromide (addition), computed (gas phase, electronic energies; relative to separate molecules; lowest routes found)

R = acetoxy: Br.CC(=O)OCN=C=S → CC(=O)OCNC(=S)Br

R,barrier / kJ/mol,reaction energy / kJ/mol
methoxy,81 ± 2,-45 ± 2
2-hydroxyethyl,68 ± 2,-54 ± 2
4-aminophenyl,74 ± 4,-47 ± 4
cyclobutyl,76 ± 3,-40 ± 3
4-chlorophenyl,80 ± 4,-46 ± 4
acetoxy,90 ± 3,-54 ± 3
trimethylsilyl,79 ± 3,-37 ± 3
dimethylamino,90 ± 2,-33 ± 2
methylsulfonyl,82 ± 3,-54 ± 3
trifluoromethoxy,97 ± 3,-45 ± 3
4-methoxyphenyl,77 ± 4,-47 ± 4
mercapto,85 ± 2,-52 ± 2
silyl,84 ± 2,-41 ± 2